Easiest reactions found, calculated (gas phase, no zero-point energy; products apart; closed-shell steps only)

Reactions of C=CC1(C)CC1=O

| product | reaction energy (kJ/mol) | barrier (kJ/mol) |
|---|---|---|
| C=C1OCC=C1C | -122 ± 1 | 108 ± 8 |
| C=CC(=C)C(C)=O | -108 ± 1 | 172 ± 1 |

---

Reactions of CC(C)[C@H](O)[C@@H](C)N

| product | reaction energy (kJ/mol) | barrier (kJ/mol) |
|---|---|---|
| C/C(N)=C/C(C)C.O | 34 ± 2 | 317 ± 2 |
| CC(C)C(=O)C(C)N.[H][H] | 87 ± 2 | 370 ± 2 |
| CC(N)C=O.CCC | 62 ± 2 | 376 ± 2 |
| CC(C)C=O.CCN | 67 ± 2 | 405 ± 2 |